Calculated relative energies of isomers, kcal/mol (electronic energies, gas phase; best shapes found; from a machine-learned potential, ±0.6 kcal/mol)

isomer,energy
CC[SiH]1CC=C(CCl)C1,0.0
C=C/C(=C\[SiH2]CC)CCl,25.4
CC[SiH2]C1CC=C1CCl,34.3
C/C=C(\C=[SiH]/CC)CCl,40.1
C/C=C(\C=[SiH]\CC)CCl,40.2

isomer,energy
COCCCC(Cl)S(=O)[O-],0.0
CS(=O)(=O)C(Cl)CCC[O-],18.8
CS(=O)([O-])=C(Cl)CCCO,19.8
CS1(=O)([O-])OCCCC1Cl,40.4
CS(=O)(=O)C(Cl)C[CH-]CO,47.0

isomer,energy
O=C1CC(=C=S)N1,0.0
[O-]NC1=C(C#[S+])C1,78.2
S=C=C1CC12NO2,80.8

isomer,energy
CC(C)=C(C)C(=O)S,0.0
CC(C)=C(C)C(O)=S,2.4
CC(C)C1(C)SC1=O,4.9
C=C(C)/C(C)=C(\O)S,15.4
CC1=C(S)OC1(C)C,24.7